Easiest reactions found, calculated (gas phase, no zero-point energy; products apart; closed-shell steps only; from a machine-learned potential)

Reactions of CC(C)OC(C)N(C)N

| product | reaction energy (kcal/mol) | barrier (kcal/mol) | kind |
|---|---|---|---|
| C=NC(C)OC(C)C.N | -6.8 ± 0.6 | 68.4 ± 2.1 | loss of ammonia |
| CC(=O)N(C)N.CCC | -10.0 ± 0.6 | 95.2 ± 2.1 |  |
| CN=N.C[CH-][OH+]C(C)C | 103.0 ± 0.6 | 96.3 ± 0.7 |  |

* * *

Reactions of C#CC(=O)C(C)Cl

| product | reaction energy (kcal/mol) | barrier (kcal/mol) | kind |
|---|---|---|---|
| C=C=C=O.C=CCl | 30.2 ± 0.5 | 56.9 ± 0.5 |  |
| C#CC(=O)C=C.Cl | 16.2 ± 0.5 | 61.5 ± 0.5 | loss of hydrogen chloride |
| C#C/C(O)=C(/C)Cl | 5.8 ± 0.5 | 69.3 ± 0.5 | [1,3] hydrogen shift |
| C#C[C@@]1(O)C[C@@H]1Cl | 21.4 ± 0.5 | 75.6 ± 2.1 |  |
| C#CC(=O)CCCl | -0.8 ± 0.5 | 79.0 ± 0.5 |  |

* * *

Reactions of FC1(Cl)N=NC1=S

| product | reaction energy (kcal/mol) | barrier (kcal/mol) | kind |
|---|---|---|---|
| FC(Cl)=C=S.N#N | -43.5 ± 0.5 | 20.7 ± 0.5 | retro-[2+2] cycloaddition |
| F/C(Cl)=N/N=C=S | -25.8 ± 0.5 | 31.8 ± 0.5 | ring opening |
| FC1(C(=S)Cl)N=N1 | -6.9 ± 0.5 | 58.9 ± 0.6 |  |
| FC1=NN(Cl)C1=S | 19.5 ± 0.5 | 63.2 ± 0.5 | [1,3] shift of a group |

* * *

Reactions of CC1CCN(C)C1(C)C

| product | reaction energy (kcal/mol) | barrier (kcal/mol) | kind |
|---|---|---|---|
| C=NCCC(C)C(C)C | 12.2 ± 0.6 | 87.1 ± 2.1 |  |
| C=C(C)N(C)CCCC | 14.6 ± 0.6 | 104.4 ± 0.6 |  |
| C=CCCN(C)C(C)C | 23.3 ± 0.6 | 106.1 ± 0.7 |  |

* * *

Reactions of C=CC(S)(OCCl)C(C)=S

| product | reaction energy (kcal/mol) | barrier (kcal/mol) | kind |
|---|---|---|---|
| C=C[C@@]1(OCCl)S[C@@]1(C)S | -3.0 ± 0.7 | 30.7 ± 0.7 |  |
| C=C/C(S)=C(\C)S.O=CCl | -4.6 ± 0.7 | 36.3 ± 0.8 |  |
| C/C=C(/S)C(C)=S.O=CCl | -3.7 ± 0.7 | 38.7 ± 0.7 |  |
| C=CC(=S)C(C)=S.OCCl | 6.0 ± 0.7 | 38.8 ± 0.7 |  |
| C/C=C(\S)C(C)=S.O=CCl | -10.6 ± 0.7 | 39.3 ± 0.7 |  |
| C=C1S[C@@H](C)[C@@]1(S)OCCl | -5.5 ± 0.7 | 58.1 ± 2.1 |  |
| C/C=C(/S)OCCl.C=C=S | 24.6 ± 0.7 | 63.5 ± 0.8 |  |
| C/C=C(\S)OCCl.C=C=S | 24.8 ± 0.7 | 66.8 ± 0.8 |  |
| C=C=C(S)C(C)=S.OCCl | 17.6 ± 0.7 | 67.5 ± 0.7 |  |

* * *

Reactions of C[C@@H]1[C@H](Br)[C@]1(F)ON

| product | reaction energy (kcal/mol) | barrier (kcal/mol) | kind |
|---|---|---|---|
| CC1=C(ON)C1Br.F | 31.1 ± 0.6 | 65.8 ± 0.6 | loss of hydrogen fluoride |

* * *

Reactions of CC1=C2NSN=C=NC12F

| product | reaction energy (kcal/mol) | barrier (kcal/mol) | kind |
|---|---|---|---|
| CC1=C([NH+]=S)C1(F)[N-]C#N | 13.2 ± 2.1 | 16.8 ± 2.1 | ring opening |
| CC1=C2N=C=NSNC12F | 1.6 ± 0.7 | 46.0 ± 0.7 | [1,3] shift of a group |
| C[C@@]12C(=N)[C@]1(F)N=C2N=S | 19.4 ± 2.1 | 55.2 ± 0.8 | [3,3] sigmatropic shift |
| CC1=C(N=S)C1(F)NC#N | -3.1 ± 2.1 | 59.6 ± 0.8 |  |

* * *

Reactions of COC1=CC(=S)CC1

| product | reaction energy (kcal/mol) | barrier (kcal/mol) | kind |
|---|---|---|---|
| C=C(/C=C1\CS1)OC | 34.4 ± 0.6 | 62.8 ± 0.6 | [1,5] shift of a group |
| COC1=CC(S)=CC1 | 12.1 ± 0.6 | 66.0 ± 0.6 | [1,3] hydrogen shift |
| COC1=C=C(S)CC1 | 52.5 ± 0.6 | 66.6 ± 0.6 | [1,3] hydrogen shift |
| COC1=CCC(S)=C1 | 11.3 ± 0.6 | 77.7 ± 0.6 | [1,5] hydrogen shift |
| CO[C@@]12CC(=S)[C@@H]1C2 | 42.8 ± 0.6 | 81.0 ± 0.6 |  |
| C=[O+]C1C=C([S-])CC1 | 61.8 ± 2.1 | 82.2 ± 2.1 | [1,3] hydrogen shift |
| C/C=C(\C=C=S)OC | 31.2 ± 0.6 | 103.2 ± 0.6 |  |